Calculated barriers (electronic energies, gas phase; closed-shell steps only)

{
  "reactant": "C=C=C1CCC(=O)O1",
  "reactions_kcal_mol": [
    {
      "product": "C=C1C(=O)CCC1=O",
      "barrier": 66.5,
      "error": 0.3,
      "type": "[1,3] shift of a group"
    },
    {
      "product": "O=C1CCC#CCO1",
      "barrier": 75.9,
      "error": 0.4,
      "type": "[3,3] sigmatropic shift"
    },
    {
      "product": "C=C=C(O)CC=C=O",
      "barrier": 77.2,
      "error": 0.3
    },
    {
      "product": "C=C=C1CC=C(O)O1",
      "barrier": 80.8,
      "error": 0.3,
      "type": "[1,3] hydrogen shift"
    },
    {
      "product": "C=CC(=O)CC=C=O",
      "barrier": 83.6,
      "error": 0.4
    }
  ]
}

---

{
  "reactant": "CO/C(=C/NN)C(C)[SiH3]",
  "reactions_kcal_mol": [
    {
      "product": "C/C=C(\\C=N)OC.N[SiH3]",
      "barrier": 44.5,
      "error": 0.6
    },
    {
      "product": "C/C=C(\\C=N\\N)OC.[SiH4]",
      "barrier": 57.1,
      "error": 0.6
    },
    {
      "product": "CO[C@@H](/C=N/N)[C@@H](C)[SiH3]",
      "barrier": 62.5,
      "error": 0.7,
      "type": "[1,3] hydrogen shift"
    },
    {
      "product": "CO[C@@H](/C=[NH+]/[NH-])[C@H](C)[SiH3]",
      "barrier": 71.9,
      "error": 0.7,
      "type": "[1,4] hydrogen shift"
    }
  ]
}

---

{
  "reactant": "CC/N=C(\\Br)[SiH2]C",
  "reactions_kcal_mol": [
    {
      "product": "CC/N=C(/C)[SiH2]Br",
      "barrier": 37.1,
      "error": 0.5
    },
    {
      "product": "CCN/C(Br)=[SiH]/C",
      "barrier": 61.4,
      "error": 0.5,
      "type": "[1,3] hydrogen shift"
    },
    {
      "product": "C=C.C[SiH2]C(=N)Br",
      "barrier": 74.6,
      "error": 0.5,
      "type": "loss of ethylene"
    }
  ]
}